Calculated reactions, lowest barriers found (electronic energies, gas phase; closed-shell steps only; machine-learned potential)

reaction, barrier, reaction energy (kJ/mol)
C[C@@]12CC[C@@H](C1)OC2>>CC1(CO)CC=CC1,287 ± 1,26 ± 1
C[C@@]12CC[C@@H](C1)OC2>>CC1(CO)C=CCC1,343 ± 1,21 ± 1
C[C@@]12CC[C@@H](C1)OC2>>C=C1CCC(C)OC1,375 ± 9,37 ± 1
C[C@@]12CC[C@@H](C1)OC2>>CCC1(C)C=COC1,477 ± 1,46 ± 1